Partners for CC(C)CN=C=S: lowest computed barriers found (gas phase, no zero-point energy; relative to separate molecules; products in contact; from a machine-learned potential)

| partner | products | barrier (kJ/mol) | reaction energy (kJ/mol) |
|---|---|---|---|
| formaldehyde oxide | CC(C)C/N=C1\OOCS1 | -11 ± 3 | -190 ± 3 |
| hydroxyborane | CC(C)CN(BO)C=S | 64 ± 3 | -189 ± 3 |
| pyridine | CC(C)C/N=C(/[S-])[n+]1ccccc1 | 75 ± 4 | 74 ± 4 |
| hydrogen bromide | CC(C)C/N=C(/S)Br | 85 ± 2 | 1 ± 3 |
| ozone | CC(C)/C=N\C#[S+].[O-]OO | 86 ± 9 | 38 ± 9 |
| phosphine | CC(C)C/N=C(\P)S | 161 ± 2 | -10 ± 2 |
| boron trifluoride | CC(C)C/N=C(\F)SB(F)F | 163 ± 3 | 119 ± 3 |
| hydrogen peroxide | CC(C)C/N=C(/S)OO | 167 ± 3 | 14 ± 3 |
| methyl vinyl ether | COC(C)C(=S)/N=C/C(C)C | 176 ± 3 | -36 ± 3 |
| hydrogen cyanide | CC(C)/C=N\C(=S)C=N | 187 ± 3 | 25 ± 3 |